Easiest reactions found, calculated (gas phase, electronic energies; products apart; closed-shell steps only; ±0.6 kcal/mol)

Reactions of C[C@H]1C/C(=C/N)[C@@H](C)CN1

| product | reaction energy (kcal/mol) | barrier (kcal/mol) | kind |
|---|---|---|---|
| C[C@H]1C[C@@]2(CN)[C@@H](C)CN12 | 35 | 103 |  |
| C/C=N/CC(C)/C(C)=C\N | 13 | 105 |  |
| C=NC(C)C/C(=C/N)CC | 17 | 107 |  |
| C/C=N\CC(C)/C(C)=C\N | 17 | 111 |  |

* * *

Reactions of N=NCN1NCC(N=O)C1=O

| product | reaction energy (kcal/mol) | barrier (kcal/mol) | kind |
|---|---|---|---|
| CN1NCC(N=O)C1=O.N#N | -53 | 45 | loss of nitrogen |
| N=NCN1NC/C(=N/O)C1=O | -12 | 63 | [1,3] hydrogen shift |
| [NH-]N/C=[N+]1\NCC(N=O)C1=O | 16 | 67 |  |

* * *

Reactions of COC(C)(O)C(=N)O

| product | reaction energy (kcal/mol) | barrier (kcal/mol) | kind |
|---|---|---|---|
| COC(C)(O)C(N)=O | -15 | 37 | [1,3] hydrogen shift |
| CC(=O)C(=N)O.CO | 9 | 43 | loss of methanol |
| COC(C)=O.N=CO | -1 | 74 |  |

* * *

Reactions of C[C@](F)(CO)C[C@@H](O)Cl

| product | reaction energy (kcal/mol) | barrier (kcal/mol) | kind |
|---|---|---|---|
| CC(F)(CO)CC=O.Cl | 11 | 34 | loss of hydrogen chloride |
| C/C(=C/O)CC(O)Cl.F | 12 | 59 | loss of hydrogen fluoride |
| C=C(CO)CC(O)Cl.F | 14 | 61 | loss of hydrogen fluoride |
| C/C(=C/C(O)Cl)CO.F | 18 | 63 | loss of hydrogen fluoride |
| CC(F)(/C=C/Cl)CO.O | 18 | 78 | loss of water |